Calculated relative energies of isomers, kJ/mol (gas phase, no zero-point energy; best shapes found; machine-learned potential)

isomer,energy
CC#CC(=C\C)/C(C)=C/C,0
CC#CC1=C(C)[C@H](C)[C@H]1C,22 ± 2
C=CC(C)C(C)=C=C=CC,66 ± 2
CC#C[C@@]12C[C@@H]1[C@@H](C)[C@H]2C,73 ± 2

isomer,energy
CC(CS)(CC=O)C(=O)Cl,0
CCC(S)(CC=O)C(=O)Cl,7 ± 3
CC[C@]1(S)C=CO[C@@]1(O)Cl,54 ± 3
CC[C@]1(CC=O)S[C@@]1(O)Cl,68 ± 3

isomer,energy
CSC(=O)C1=NSC1(C)F,0
C=C(F)/C(=N\S)C(=O)SC,8 ± 9
CSC(=O)/C(N=S)=C(/C)F,75 ± 9

isomer,energy
C[C+]1CCC(C(F)F)C1,0
C[C+]1CCCC1C(F)F,11 ± 3
C[C@H]1CC[C@H]([C+](F)F)C1,52 ± 3
CC1CC[C+](C(F)F)C1,79 ± 3
C[C@H]1C[CH+][C@@H](C(F)F)C1,81 ± 3